Loss of hydrogen: 6 computed examples (gas phase, no zero-point energy; closed-shell steps only; machine-learned potential, ±1.8 kJ/mol)

(barrier; kJ/mol)
- N/C(Cl)=C\P → N=C(Cl)C=P.[H][H]: 225
- CCC([SiH3])S → CCC1[SiH2]S1.[H][H]: 251
- CN/C(N)=N/C(C)C → CNC(=N)N=C(C)C.[H][H]: 252
- [BH3-]/[N+](C)=C/[SiH3] → [BH3-][N+](=C)C=[SiH2].[H][H]: 280
- C/C=C/N=C(/C)N → CC=C=NC(C)=N.[H][H]: 298
- CCC(C=S)OC[SiH2]C → CC[C@H]1OC[Si@@H](C)C1=S.[H][H]: 306